Easiest reactions found, calculated (gas phase, no zero-point energy; products apart)

**CO[C@@]1(Br)C[C@]1(O)S**
  Br.C=C(OC)C(O)=S   ΔE = -10.6 ± 0.6 kcal/mol   activation energy 26.0 ± 0.6 kcal/mol
  COC(C)(Br)C(O)=S   ΔE = -26.7 ± 0.6 kcal/mol   activation energy 55.4 ± 0.6 kcal/mol

* * *

**C=NC(OC)=C(C)C**
  C=C(C)/C(=N\C)OC   ΔE = -7.3 ± 0.6 kcal/mol   activation energy 33.1 ± 0.6 kcal/mol
  COC1=NCC1(C)C   ΔE = -7.2 ± 0.6 kcal/mol   activation energy 34.9 ± 0.6 kcal/mol
  C=N[C-]([O+]=C)C(C)C   ΔE = 41.4 ± 2.1 kcal/mol   activation energy 59.8 ± 0.6 kcal/mol
  C=NC(=O)C(C)(C)C   ΔE = -24.4 ± 0.6 kcal/mol   activation energy 75.4 ± 0.6 kcal/mol
  COC1=NCC=C1C.[H][H]   ΔE = 1.3 ± 0.6 kcal/mol   activation energy 90.5 ± 2.1 kcal/mol

* * *

**C#CC(C#CCCO)CC**
  C#CC(C=C=C)CC.C=O   ΔE = 20.9 ± 0.4 kcal/mol   activation energy 49.0 ± 0.4 kcal/mol
  C=C1C(=C=CCO)C1CC   ΔE = 10.3 ± 0.4 kcal/mol   activation energy 52.0 ± 0.4 kcal/mol
  C#CC=C=CCCO.C=C   ΔE = 27.2 ± 0.5 kcal/mol   activation energy 60.0 ± 0.5 kcal/mol
  C#CC(C#CC)CC.C=O   ΔE = 19.3 ± 0.4 kcal/mol   activation energy 94.4 ± 0.4 kcal/mol

* * *

**CC1=COC1C(=C=C=O)CN**
  C/C(C=O)=C\C(=C=C=O)CN   ΔE = -26.2 ± 0.8 kcal/mol   activation energy 26.4 ± 0.8 kcal/mol
  C/C(C=O)=C/C(=C=C=O)CN   ΔE = -23.7 ± 0.8 kcal/mol   activation energy 27.8 ± 0.8 kcal/mol
  CC1=COC1C(=O)C#CCN   ΔE = 1.6 ± 0.8 kcal/mol   activation energy 35.0 ± 0.8 kcal/mol